Addition, calculated barrier and reaction energy (gas phase, no zero-point energy; relative to separate molecules; closed-shell steps only; ±0.6 kcal/mol)

(barrier, reaction energy; kcal/mol)
- C=C=CCO.CS → C=C(CCO)SC: 47, -38
- C#CN(C)CC.C[SiH](C)O → C=C(O[SiH](C)C)N(C)CC: 27, -37
- C=C=CCc1ccccc1.CS → C=C=CCC1=CC=CC(SC)C1: 55, 9
- C=C=CCCl.O=CO → OC(O)CC#CCCl: 40, -1
- C#N.C=C=C[Si](C)(C)C → C[Si](C)(C)C#CCC=N: 30, -16
- C=C=C[SiH3].Cl → C=C(Cl)C[SiH3]: 39, -28